Computed reactions and their energies (electronic energies, gas phase; products apart; closed-shell steps only)

Reactions of C=C(C)C(CC)C(C)(C)C

| product | reaction energy (kcal/mol) |
|---|---|
| CC[C@H]1[C@@H](C)CCC1(C)C | -15 ± 1 |

---

Reactions of C=CC1(C)C=NOCS1

| product | reaction energy (kcal/mol) |
|---|---|
| C/C=C(C)\C=N/OC=S | 1 ± 1 |
| C=C/C(C)=C/N=O.C=S | 40 ± 2 |
| C=CC(C)(C=N)SC=O | -31 ± 1 |
| C=C/C(C)=C/NOC=S | 10 ± 1 |
| C=CC1(C)SC1=N.C=O | 0 ± 1 |

---

Reactions of NCC#CCCCCO

| product | reaction energy (kcal/mol) |
|---|---|
| [NH3+]CC#C[CH-]CCCO | 51 ± 1 |
| C=CCCC#CCN.O | 13 ± 1 |
| NCC1=CCCCCO1 | -24 ± 1 |
| C#CCCCCO.C=N | 26 ± 1 |
| C=O.CCCC#CCN | 20 ± 1 |
| OCCCC/C=C1\CN1 | 11 ± 1 |